Computed reactions and their energies (gas phase, no zero-point energy; relative to separate molecules; from a machine-learned potential)

reactant: C#CCOC.CC(=O)O
product: C=C(COC)OC(C)=O
reaction energy: -28.3 ± 0.4 kcal/mol

reactant: C#CCOC.CC(=O)O
product: COC/C=C/OC(C)=O
reaction energy: -28.1 ± 0.4 kcal/mol

reactant: C#CCOC.CC(=O)O
product: COC=C=CC(C)(O)O
reaction energy: -3.0 ± 0.4 kcal/mol

reactant: C#CCOC.CC(=O)O
product: C=C(O)OC(=C)COC
reaction energy: -3.6 ± 0.4 kcal/mol

reactant: C#CCOC.CC(=O)O
product: COC=C=COC(C)O
reaction energy: 5.4 ± 0.4 kcal/mol

reactant: C#Cc1ccc(C#N)cc1.CC(=O)O
product: CC(=O)O/C=C/c1ccc(C#N)cc1
reaction energy: -27.7 ± 1.0 kcal/mol

reactant: C#Cc1ccc(C#N)cc1.CC(=O)O
product: C=C(O)OC(=C)c1ccc(C#N)cc1
reaction energy: -0.8 ± 1.0 kcal/mol

reactant: C#Cc1ccc(C#N)cc1.CC(=O)O
product: C#CC1=CCC(C#N)(OC(C)=O)C=C1
reaction energy: 25.5 ± 1.0 kcal/mol

reactant: C#Cc1ccc(C#N)cc1.CC(=O)O
product: C[C@@]1(O)OC=C=C2C=CC(C#N)=C[C@H]21
reaction energy: 43.2 ± 1.0 kcal/mol

reactant: C#Cc1ccc(C#N)cc1.CC(=O)O
product: C#CC1=CC=C(C#N)C(OC(C)=O)C1
reaction energy: 16.6 ± 1.0 kcal/mol

reactant: C#CCN.CC(=O)O
product: CC(=O)O/C=C/CN
reaction energy: -27.0 ± 0.6 kcal/mol

reactant: C#CCN.CC(=O)O
product: CC(O)(O)C=C=CN
reaction energy: -2.1 ± 0.6 kcal/mol

reactant: C#CCN.CC(=O)O
product: C=C(O)OC(=C)CN
reaction energy: -4.7 ± 0.6 kcal/mol

reactant: C#CCN.CC(=O)O
product: C=C(O)O/C=C/CN
reaction energy: -0.9 ± 0.6 kcal/mol

reactant: C#CCN.CC(=O)O
product: C=C(CN)OC(C)=O
reaction energy: -27.4 ± 0.6 kcal/mol

reactant: C#CCN.CC(=O)O
product: CC(O)OC=C=CN
reaction energy: 6.1 ± 0.6 kcal/mol

reactant: C#CCN.CC(=O)O
product: CC(=O)OC[C-]1C[NH2+]1
reaction energy: 27.5 ± 0.6 kcal/mol

reactant: C#CCN.CC(=O)O
product: CC(=O)/C(=C\O)CN
reaction energy: -29.2 ± 0.6 kcal/mol

reactant: C#CP(C)C.CC(=O)O
product: CC(=O)O/C=C/P(C)C
reaction energy: -24.9 ± 0.6 kcal/mol

reactant: C#CP(C)C.CC(=O)O
product: C=C(OC(C)=O)P(C)C
reaction energy: -22.0 ± 0.6 kcal/mol

reactant: C#CP(C)C.CC(=O)O
product: C=C=P(C)(C)OC(C)=O
reaction energy: -6.0 ± 0.6 kcal/mol

reactant: C#CP(C)C.CC(=O)O
product: C=C(O)O/C=C/P(C)C
reaction energy: 0.7 ± 0.6 kcal/mol

reactant: C#CP(C)C.CC(=O)O
product: CP(C)C#CC(C)(O)O
reaction energy: 2.7 ± 0.6 kcal/mol

reactant: C#CC(N)=O.CC(=O)O
product: CC(=O)O/C=C/C(N)=O
reaction energy: -31.2 ± 0.6 kcal/mol

reactant: C#CC(N)=O.CC(=O)O
product: C=C(OC(C)=O)C(N)=O
reaction energy: -30.0 ± 0.6 kcal/mol

reactant: C#CC(N)=O.CC(=O)O
product: CC1(O)OC=C=C(N)O1
reaction energy: 25.4 ± 0.6 kcal/mol

reactant: C#CC(N)=O.CC(=O)O
product: NC(O)=C=CCC(=O)O
reaction energy: -1.0 ± 0.6 kcal/mol

reactant: C#CC(C)(C)C.CC(=O)O
product: C=C(OC(C)=O)C(C)(C)C
reaction energy: -25.7 ± 0.4 kcal/mol

reactant: C#CC(C)(C)C.CC(=O)O
product: CC(=O)O/C=C/C(C)(C)C
reaction energy: -26.1 ± 0.4 kcal/mol

reactant: C#CC(C)(C)C.CC(=O)O
product: C=C(O)OC(=C)C(C)(C)C
reaction energy: -1.1 ± 0.4 kcal/mol

reactant: C#CC(C)(C)C.CC(=O)O
product: CC(C)=C=COC(C)(C)O
reaction energy: 9.7 ± 0.4 kcal/mol

reactant: C#CC(C)(C)C.CC(=O)O
product: C#CC(C)(C)COC(C)O
reaction energy: 13.6 ± 0.4 kcal/mol